Easiest reactions found, calculated (gas phase, no zero-point energy; reactants and products apart)

Reactions of CB(O)CBr.CSN=C=C=S

| product | barrier (kcal/mol) | reaction energy (kcal/mol) | kind |
|---|---|---|---|
| CS/N=C/C(=S)OB(C)CBr | 43 ± 2 | -33 ± 2 | addition |
| CS/N=C\C(=S)OB(C)CBr | 44 ± 2 | -34 ± 2 | addition |
| CS/N=C(/C=S)OB(C)CBr | 46 ± 2 | -37 ± 2 | addition |

Reactions of COC(C)SCO

| product | barrier (kcal/mol) | reaction energy (kcal/mol) | kind |
|---|---|---|---|
| C=O.CC=S.CO | 43 ± 1 | +36 ± 1 |  |
| C=O.COC(C)S | 53 ± 1 | +19 ± 1 | loss of formaldehyde |
| C=COC.OCS | 58 ± 1 | +23 ± 1 |  |
| C=CSCO.CO | 63 ± 1 | +20 ± 1 | loss of methanol |
| C=S.COC(C)O | 65 ± 1 | +19 ± 1 |  |